Loss of ethanol: 6 computed examples (gas phase, no zero-point energy; products apart; closed-shell steps only; machine-learned potential)

reaction energy, barrier in eV
- CCOC(N)(O)OC → CCO.COC(N)=O: -0.35 ± 0.02, 1.38 ± 0.02
- CCOC(N)(O)OC → CCO.COC(=N)O: 0.43 ± 0.02, 2.12 ± 0.02
- CCONC(N)SC(Cl)=C=S → CCO.N=C(N)SC(Cl)=C=S: -1.28 ± 0.03, 2.83 ± 0.03
- C=C(CC)OCCOCC → C=COC(=C)CC.CCO: 0.62 ± 0.02, 3.34 ± 0.02
- OCC[C@H]1C=CCC[C@@H]1C(F)F → CCO.FC(F)C1C=CC=CC1: 0.84 ± 0.04, 3.58 ± 0.04
- CB(N)CC(C)C(=O)CCO → CB(N)CC(C)=C=O.CCO: 1.35 ± 0.03, 3.99 ± 0.03